Lowest calculated barriers found (gas phase, no zero-point energy; products apart, ions in contact; closed-shell steps only; machine-learned potential)

Reactant: C[C@@]1(N)CCO[C@@H]1CO
Product: CC(N)(/C=C/O)CCO
Barrier: 74 ± 1 kcal/mol
Reaction energy: +12 ± 1 kcal/mol

Reactant: C[C@@]1(N)CCO[C@@H]1CO
Product: CC(N)(CC=O)CCO
Barrier: 76 ± 1 kcal/mol
Reaction energy: -1 ± 1 kcal/mol

Reactant: C[C@@]1(N)CCO[C@@H]1CO
Product: C=C1OCCC1(C)N.O
Barrier: 78 ± 1 kcal/mol
Reaction energy: +8 ± 1 kcal/mol

Reactant: C[C@@]1(N)CCO[C@@H]1CO
Product: C=C[C@@](C)(N)[C@H](O)CO
Barrier: 85 ± 1 kcal/mol
Reaction energy: +8 ± 1 kcal/mol

Reactant: C[C@@]1(N)CCO[C@@H]1CO
Product: CC(=N)CCOCCO
Barrier: 98 ± 1 kcal/mol
Reaction energy: +14 ± 1 kcal/mol

Reactant: C[C@@]1(N)CCO[C@@H]1CO
Product: C[C@@]1(N)CCO[C@H](O)C1
Barrier: 101 ± 1 kcal/mol
Reaction energy: -11 ± 1 kcal/mol

Reactant: C[C@@]1(N)CCO[C@@H]1CO
Product: C=O.CC1(N)CCOC1
Barrier: 103 ± 1 kcal/mol
Reaction energy: +23 ± 1 kcal/mol

---

Reactant: C=C/C=N\CC#N
Product: N#C/C=N\C1CC1
Barrier: 57 ± 1 kcal/mol
Reaction energy: +5 ± 1 kcal/mol

---

Reactant: CNCC(C)(O)F
Product: CNCC(C)=O.F
Barrier: 46 ± 1 kcal/mol
Reaction energy: +14 ± 1 kcal/mol

Reactant: CNCC(C)(O)F
Product: C=C(O)CNC.F
Barrier: 59 ± 1 kcal/mol
Reaction energy: +26 ± 1 kcal/mol

Reactant: CNCC(C)(O)F
Product: CN/C=C(\C)O.F
Barrier: 60 ± 1 kcal/mol
Reaction energy: +25 ± 1 kcal/mol

Reactant: CNCC(C)(O)F
Product: CN/C=C(/C)O.F
Barrier: 62 ± 1 kcal/mol
Reaction energy: +19 ± 1 kcal/mol

Reactant: CNCC(C)(O)F
Product: C=C(F)CNC.O
Barrier: 83 ± 1 kcal/mol
Reaction energy: +28 ± 1 kcal/mol

Reactant: CNCC(C)(O)F
Product: CN/C=C(\C)F.O
Barrier: 86 ± 1 kcal/mol
Reaction energy: +27 ± 1 kcal/mol

Reactant: CNCC(C)(O)F
Product: CC(=O)F.CNC
Barrier: 87 ± 1 kcal/mol
Reaction energy: +11 ± 1 kcal/mol

Reactant: CNCC(C)(O)F
Product: C.CNCC(=O)F
Barrier: 89 ± 1 kcal/mol
Reaction energy: +8 ± 1 kcal/mol

---

Reactant: CCC[C@@]1(CC)O[C@]1(C)O
Product: CCCC(O)(CC)C(C)=O
Barrier: 35 ± 1 kcal/mol
Reaction energy: -19 ± 1 kcal/mol

Reactant: CCC[C@@]1(CC)O[C@]1(C)O
Product: CCCC(C)(O)C(=O)CC
Barrier: 47 ± 1 kcal/mol
Reaction energy: -16 ± 1 kcal/mol

Reactant: CCC[C@@]1(CC)O[C@]1(C)O
Product: CCCC(CC)OC(C)=O
Barrier: 75 ± 1 kcal/mol
Reaction energy: -28 ± 1 kcal/mol

Reactant: CCC[C@@]1(CC)O[C@]1(C)O
Product: C=C1OC1(CC)CCC.O
Barrier: 76 ± 1 kcal/mol
Reaction energy: +26 ± 1 kcal/mol

Reactant: CCC[C@@]1(CC)O[C@]1(C)O
Product: C.CCCC1(CC)OC1=O
Barrier: 89 ± 1 kcal/mol
Reaction energy: +9 ± 1 kcal/mol

---

Reactant: CC(C)(N=N)SN=S
Product: CC(C)=NNSN=S
Barrier: 22 ± 2 kcal/mol
Reaction energy: -4 ± 2 kcal/mol

Reactant: CC(C)(N=N)SN=S
Product: CC(C)=[SH+].N#N.[N-]=S
Barrier: 34 ± 2 kcal/mol
Reaction energy: -5 ± 2 kcal/mol

Reactant: CC(C)(N=N)SN=S
Product: C=C(C)N=N.S=NS
Barrier: 48 ± 2 kcal/mol
Reaction energy: +28 ± 2 kcal/mol

Reactant: CC(C)(N=N)SN=S
Product: CC(C)([N+]#N)SN[S-]
Barrier: 51 ± 2 kcal/mol
Reaction energy: +2 ± 2 kcal/mol

---

Reactant: N=C/C=C\C(=O)O
Product: O[C@@]12NC=C[C@@H]1O2
Barrier: 38 ± 1 kcal/mol
Reaction energy: +28 ± 1 kcal/mol

Reactant: N=C/C=C\C(=O)O
Product: O=C(O)C1C=CN1
Barrier: 52 ± 1 kcal/mol
Reaction energy: +22 ± 1 kcal/mol

Reactant: N=C/C=C\C(=O)O
Product: N=C=CC=C(O)O
Barrier: 52 ± 1 kcal/mol
Reaction energy: +30 ± 1 kcal/mol

Reactant: N=C/C=C\C(=O)O
Product: NC=C=CC(=O)O
Barrier: 68 ± 1 kcal/mol
Reaction energy: +17 ± 1 kcal/mol

Reactant: N=C/C=C\C(=O)O
Product: N=C1CC=C(O)O1
Barrier: 70 ± 1 kcal/mol
Reaction energy: +7 ± 1 kcal/mol